Calculated start, saddle point and product (electronic energies, gas phase; ±0.6 kcal/mol)

C#CC/C=C/CCC → C=C1CC1/C=C\CC

Start (Å)
C 0.87 0.28 -0.60
C 1.19 -0.17 0.62
C 0.49 0.17 1.90
C 1.63 -0.09 -1.84
C 0.77 -0.71 -2.85
C 0.04 -1.21 -3.66
C -0.83 0.92 1.78
C -1.96 0.05 1.23
H 0.02 0.93 -0.74
H 2.04 -0.84 0.71
H 1.19 0.76 2.51
H 0.33 -0.75 2.47
H 2.44 -0.77 -1.58
H 2.09 0.80 -2.27
H -0.61 -1.65 -4.38
H -0.70 1.80 1.15
H -1.11 1.29 2.76
H -1.72 -0.36 0.25
H -2.15 -0.79 1.90
H -2.88 0.61 1.14

Saddle point (Å), 55.7 kcal/mol above the start
C 1.29 0.97 -0.55
C 1.47 0.21 0.58
C 0.33 -0.27 1.28
C 1.86 0.49 -1.84
C 0.89 -0.63 -1.84
C 0.11 -1.41 -1.21
C -0.91 0.59 1.49
C -2.16 0.10 0.78
H 0.37 1.53 -0.65
H 2.37 -0.40 0.63
H 0.53 -0.97 2.09
H 0.03 -1.08 0.12
H 2.88 0.12 -1.78
H 1.75 1.17 -2.68
H -0.43 -2.30 -1.47
H -0.70 1.61 1.19
H -1.10 0.63 2.57
H -2.02 0.13 -0.30
H -2.39 -0.93 1.05
H -3.02 0.71 1.04

Product (Å), 2.7 kcal/mol from the start
C 0.65 0.29 -0.92
C 0.96 -0.33 0.38
C 0.43 -0.03 1.57
C 1.80 0.42 -1.95
C 0.71 -0.54 -2.13
C 0.18 -1.53 -2.82
C -0.63 1.00 1.85
C -1.94 0.34 2.29
H -0.06 1.10 -0.92
H 1.70 -1.13 0.34
H 0.76 -0.60 2.43
H -0.73 -2.01 -2.49
H 2.77 0.05 -1.65
H 1.81 1.32 -2.56
H 0.63 -1.87 -3.74
H -0.81 1.62 0.97
H -0.28 1.66 2.64
H -2.33 -0.29 1.50
H -1.78 -0.29 3.17
H -2.69 1.09 2.54

Bond lengths, start to saddle to product (Å; atoms in order): C3-H12 1.09, 1.45, 4.67; C1-C5 2.46, 2.10, 1.47; C6-H12 6.15, 1.37, 1.08


C=C[O-].CC(=O)c1ccc(N)cc1 → C=CO.CC([O-])=C1C=CC(=N)C=C1 (hydrogen transfer between molecules)

Start (Å)
C -3.43 0.99 0.44
C -3.81 1.43 -0.96
O -4.29 0.98 1.31
C -2.05 0.60 0.69
C -1.67 0.18 1.97
C -0.37 -0.19 2.25
C 0.63 -0.17 1.25
N 1.90 -0.53 1.49
C 0.25 0.26 -0.05
C -1.05 0.62 -0.31
H -3.22 2.29 -1.27
H -3.63 0.63 -1.68
H -4.87 1.69 -0.96
H -2.42 0.16 2.75
H -0.10 -0.51 3.25
H 2.13 -0.81 2.42
H 2.67 -0.46 0.72
H 1.01 0.28 -0.82
H -1.31 0.94 -1.31
C 4.16 -1.57 -2.38
C 3.49 -1.34 -1.22
O 3.65 -0.36 -0.38
H 4.95 -0.91 -2.72
H 3.91 -2.44 -2.97
H 2.71 -2.08 -0.96

Saddle point (Å), 0.7 kcal/mol above the start
C -3.43 0.99 0.42
C -3.81 1.43 -0.98
O -4.30 0.98 1.29
C -2.05 0.60 0.67
C -1.66 0.18 1.95
C -0.37 -0.19 2.23
C 0.64 -0.17 1.23
N 1.91 -0.53 1.45
C 0.24 0.26 -0.07
C -1.06 0.62 -0.33
H -3.23 2.29 -1.29
H -3.63 0.63 -1.70
H -4.87 1.69 -0.99
H -2.42 0.16 2.73
H -0.10 -0.51 3.23
H 2.09 -0.81 2.40
H 2.80 -0.44 0.60
H 0.99 0.29 -0.85
H -1.31 0.94 -1.33
C 4.16 -1.58 -2.28
C 3.47 -1.36 -1.14
O 3.64 -0.37 -0.30
H 4.95 -0.91 -2.60
H 3.91 -2.43 -2.89
H 2.68 -2.07 -0.88

Product (Å), -0.8 kcal/mol from the start
C -3.50 0.96 0.44
C -3.90 1.42 -0.96
O -4.37 0.93 1.31
C -2.12 0.59 0.67
C -1.71 0.16 1.95
C -0.41 -0.19 2.21
C 0.61 -0.14 1.21
N 1.88 -0.46 1.42
C 0.18 0.29 -0.09
C -1.13 0.64 -0.33
H -3.32 2.30 -1.26
H -3.72 0.64 -1.69
H -4.96 1.67 -0.94
H -2.46 0.11 2.73
H -0.13 -0.52 3.21
H 2.02 -0.74 2.38
H 3.05 -0.33 0.38
H 0.92 0.35 -0.88
H -1.39 0.96 -1.33
C 4.34 -1.68 -2.20
C 3.57 -1.36 -1.15
O 3.79 -0.32 -0.34
H 5.21 -1.10 -2.46
H 4.08 -2.53 -2.81
H 2.69 -1.95 -0.91

Changing bonds at start, saddle and product (Å; atoms numbered as listed): N8-H17 1.09, 1.24, 1.57; H17-O22 1.48, 1.24, 1.03